Calculated reaction path (gas phase, no zero-point energy; machine-learned potential, ±0.5 kcal/mol)

C=C=C(CC(=C)C)ON → C=C(C)CC#CC.N=O

20
reactant, positions in Å
C 2.0 -1.6 1.6
C 1.2 -0.6 1.2
C 0.4 0.4 0.8
C 0.5 1.0 -0.6
C -0.4 0.3 -1.6
C 0.1 -0.2 -2.7
C -1.9 0.3 -1.2
O -0.6 1.0 1.5
N -0.7 0.4 2.8
H 1.7 -2.6 1.4
H 2.9 -1.4 2.1
H 0.2 2.0 -0.5
H 1.5 0.9 -1.0
H -0.6 -0.7 -3.4
H 1.1 -0.2 -3.0
H -2.5 -0.2 -2.1
H -2.3 1.3 -1.0
H -2.0 -0.3 -0.3
H -0.9 -0.6 2.7
H 0.2 0.5 3.3

20
transition state, 47.0 kcal/mol above the reactant
C 1.6 -1.2 2.3
C 1.5 -0.6 1.1
C 0.9 0.2 0.3
C 0.6 1.0 -0.8
C -0.4 0.4 -1.8
C -0.0 -0.1 -3.0
C -1.8 0.3 -1.3
O -0.5 0.8 1.7
N -0.6 0.0 2.8
H 1.3 -2.3 2.3
H 2.4 -0.9 3.0
H 0.2 2.0 -0.5
H 1.6 1.2 -1.4
H -0.7 -0.5 -3.6
H 1.0 0.0 -3.3
H -2.4 -0.2 -2.0
H -2.2 1.3 -1.1
H -1.8 -0.2 -0.3
H -1.2 -0.8 2.5
H 0.5 -0.6 2.9

20
product, 17.6 kcal/mol relative to the reactant
C 1.6 -1.3 2.6
C 1.3 -0.6 1.4
C 1.0 0.1 0.4
C 0.7 0.8 -0.9
C -0.3 0.1 -1.7
C -0.0 -0.2 -3.0
C -1.6 -0.2 -1.1
O -1.5 2.2 1.5
N -1.3 1.3 2.3
H 1.4 -2.4 2.5
H 2.6 -1.2 2.9
H 0.4 1.8 -0.6
H 1.7 1.0 -1.4
H -0.8 -0.6 -3.7
H 0.9 0.1 -3.5
H -2.3 -0.6 -1.8
H -2.0 0.7 -0.7
H -1.5 -0.9 -0.3
H -1.2 0.4 1.7
H 0.9 -0.9 3.4

Bond lengths, start to saddle to product (Å; atoms in order): C3-O8 1.38, 2.11, 3.53; N9-H20 1.02, 1.24, 3.34; C1-H20 3.22, 1.39, 1.09


C=CCCOC(=O)OC.C[O-] → C=CC=C.CO.COC(=O)[O-] (loss of methanol)

24
reactant, positions in Å
C 1.4 -1.1 0.1
O 1.6 -0.2 1.1
C 1.3 1.1 0.8
O 1.4 1.6 -0.3
O 1.2 1.8 1.9
C 0.5 3.1 1.7
C 0.0 -1.6 -0.0
C -0.3 -2.3 -1.3
C -0.6 -3.5 -1.5
H 2.2 -1.9 0.3
H 1.7 -0.6 -0.9
H 1.1 3.7 1.0
H 0.5 3.5 2.7
H -0.5 2.8 1.4
H -0.2 -2.3 0.8
H -0.7 -0.8 0.2
H -0.2 -1.6 -2.2
H -0.8 -3.9 -2.5
H -0.7 -4.2 -0.7
C -1.7 1.4 -0.5
O -1.3 1.0 0.7
H -1.3 0.7 -1.4
H -1.3 2.4 -0.8
H -2.8 1.5 -0.7

24
transition state, 5.0 kcal/mol above the reactant
C 1.6 -1.1 0.1
O 1.8 -0.1 1.1
C 1.4 1.2 0.8
O 1.4 1.6 -0.3
O 1.2 1.9 1.9
C 0.5 3.1 1.7
C 0.2 -1.6 0.0
C -0.1 -2.2 -1.3
C -0.9 -3.2 -1.5
H 2.4 -1.8 0.4
H 1.9 -0.6 -0.9
H 1.0 3.7 1.0
H 0.4 3.6 2.6
H -0.5 2.8 1.3
H 0.0 -2.3 0.9
H -0.6 -0.5 0.3
H 0.2 -1.6 -2.1
H -1.2 -3.5 -2.5
H -1.3 -3.9 -0.7
C -1.7 1.0 -0.6
O -1.2 0.5 0.6
H -1.4 0.3 -1.4
H -1.4 2.0 -0.8
H -2.8 1.0 -0.6

24
product, -37.8 kcal/mol relative to the reactant
C 1.4 -1.9 0.5
O 0.6 1.4 1.9
C 0.4 1.9 0.8
O -0.2 1.4 -0.2
O 0.9 3.2 0.7
C 0.7 3.8 -0.6
C 1.0 -2.3 -0.7
C 0.2 -1.4 -1.6
C -0.3 -1.9 -2.8
H 2.0 -2.5 1.1
H 1.2 -0.9 0.8
H 1.2 3.2 -1.4
H 1.1 4.8 -0.5
H -0.3 3.8 -0.8
H 1.1 -3.3 -1.0
H -0.4 0.1 2.5
H -0.0 -0.4 -1.3
H -0.9 -1.2 -3.4
H -0.1 -2.9 -3.1
C -1.8 -1.0 1.7
O -1.0 -0.6 2.8
H -1.5 -1.9 1.4
H -1.7 -0.2 0.9
H -2.8 -1.0 2.0

Changing bonds at start, saddle and product (Å; atoms numbered as listed): C1-O2 1.43, 1.46, 3.69; C7-H16 1.11, 1.37, 4.25; H16-O21 1.88, 1.26, 0.98